Isomers, calculated energies in kJ/mol (gas phase, no zero-point energy; best shapes found; machine-learned potential)

C=C1N=C(F)N=C1C  0
C=c1nc(F)[nH]c1=C  24 ± 2
FC1=NC2=C(CC2)N1  123 ± 2
C=C1C/C1=N/C(=N)F  221 ± 2

CCS[C@@H]1OCC[C@H]1C  0
CCS/C=C(\C)CCO  35 ± 3
CCSCC1(C)CCO1  77 ± 3

C=CC[SiH2]F  0
F[SiH2]C1CC1  23 ± 2
FCCC=[SiH2]  299 ± 2

C/C=C1/ON=C1C(F)=S  0
C/C=C([O-])\C(C#[S+])=N\F  186 ± 9
C/C=C1/ON(F)C1=C=S  235 ± 3